Calculated reactions, lowest barriers found (electronic energies, gas phase; products apart)

From C=CN1[C@@H](C)C[C@]1(C)O
* C/C=N/C(C)CC(C)=O, reaction energy -0.79 ± 0.03 eV, Ea = 1.16 ± 0.03 eV
* C/C=N\C(C)CC(C)=O, reaction energy -0.66 ± 0.03 eV, Ea = 1.40 ± 0.03 eV
* C/C=N\C(C)/C=C(\C)O, reaction energy -0.08 ± 0.03 eV, Ea = 2.42 ± 0.09 eV
* C=CCC(C)(O)/N=C/C, reaction energy -0.31 ± 0.03 eV, Ea = 2.42 ± 0.03 eV
* C=CN1C(=C)CC1C.O, reaction energy 0.72 ± 0.03 eV, Ea = 2.46 ± 0.03 eV  (loss of water)
* C=CNC(C)CC(=C)O, reaction energy -0.03 ± 0.03 eV, Ea = 2.73 ± 0.03 eV
* C=C/N=C(/C)O.C=CC, reaction energy 0.43 ± 0.03 eV, Ea = 3.06 ± 0.03 eV  (retro-[2+2] cycloaddition)
* C=CN(C(C)=O)C(C)C, reaction energy -0.89 ± 0.03 eV, Ea = 3.47 ± 0.03 eV

* * *

From C=NC1(C#N)BOC1
* C=[N+]1BOC[C-]1C#N, reaction energy -0.70 ± 0.03 eV, Ea = 0.47 ± 0.02 eV  ([1,2] shift of a group)
* C=NC1=C=NBOC1, reaction energy 0.57 ± 0.02 eV, Ea = 1.40 ± 0.02 eV  ([1,3] shift of a group)
* B=O.C=NC(=C)C#N, reaction energy -0.19 ± 0.02 eV, Ea = 1.42 ± 0.02 eV  (retro-[2+2] cycloaddition)
* B1OCC2=NCN=C12, reaction energy -0.92 ± 0.02 eV, Ea = 1.87 ± 0.02 eV
* N#CC1=NCCOB1, reaction energy -0.97 ± 0.02 eV, Ea = 2.19 ± 0.02 eV  ([1,3] shift of a group)
* C#N.N=C=C1BOC1, reaction energy 0.92 ± 0.02 eV, Ea = 2.39 ± 0.02 eV  (loss of hydrogen cyanide)

* * *

From C1COC2=C(C1)CS2
* C=C1CCCOC1=S, reaction energy -0.41 ± 0.02 eV, Ea = 1.02 ± 0.02 eV  (ring opening)
* C=COC1SCC1=C, reaction energy 0.89 ± 0.02 eV, Ea = 3.80 ± 0.02 eV